Calculated reactions, lowest barriers found (electronic energies, gas phase)

# C=C(C)N1CC1O
→ CC(C)=NCC=O: barrier 23 ± 1 kcal/mol   reaction energy -22 ± 1 kcal/mol
→ C=C(C)N(C)C=O: barrier 47 ± 1 kcal/mol   reaction energy -32 ± 1 kcal/mol
→ CC1=NC(O)CC1: barrier 51 ± 2 kcal/mol   reaction energy -38 ± 1 kcal/mol